Lowest calculated barriers found (gas phase, electronic energies)

reaction, barrier, reaction energy (kJ/mol)
C/C=C(/C)C(=N)NC>>C=C/C(C)=C(\N)NC,189 ± 2,42 ± 2
C/C=C(/C)C(=N)NC>>C/C=C(C)\C(N)=N/C,199 ± 2,6 ± 2
C/C=C(/C)C(=N)NC>>C=[NH+]/C([NH-])=C(/C)CC,258 ± 2,188 ± 9
C/C=C(/C)C(=N)NC>>CCC1(C)C(=N)N1C,300 ± 3,113 ± 2